Calculated reaction path (electronic energies, gas phase; from a machine-learned potential, ±0.5 kcal/mol)

F[C]C1=CC1 → C=CC#CF (ring opening)

Reactant (Å):
F 0.29 -0.56 -2.65
C -0.56 -0.54 -1.64
C 0.02 0.03 -0.49
C 0.74 -0.24 0.58
C -0.44 0.60 0.85
H 1.37 -1.00 1.02
H -1.30 0.19 1.37
H -0.31 1.67 0.94

Transition state (Å), 4 kcal/mol above it:
F -0.04 -0.23 -2.86
C -0.42 -0.37 -1.60
C 0.36 -0.12 -0.56
C 0.79 -0.25 0.72
C -0.37 0.53 0.93
H 1.11 -1.14 1.23
H -1.23 0.13 1.45
H -0.39 1.58 0.67

Product (Å), at -58 kcal/mol:
F 0.49 -0.28 -3.31
C 0.38 -0.29 -2.03
C 0.28 -0.28 -0.84
C 0.18 -0.31 0.59
C -0.55 0.56 1.29
H 0.75 -1.08 1.10
H -0.59 0.49 2.37
H -1.12 1.33 0.81

Changing bonds at start, saddle and product (Å; atoms numbered as listed): C3–C5 1.53, 1.79, 2.44